Easiest reactions found, calculated (gas phase, electronic energies; reactants and products apart; closed-shell steps only; from a machine-learned potential, ±0.7 kcal/mol)

product, barrier, reaction energy (kcal/mol)

**C=C(C)CC(=O)N=[N+]=[N-].[CH2-][S+](C)C**
C=C(C)C/C([O-])=N/N=N\C[S+](C)C	14	-11
C=NC(=O)CC(=C)C.CSC.N#N	33	-91

**C[Si@]12CN(SC(=O)[C@@H]1Cl)[C@H]2N**
C[Si@]1(C=N)CNSC(=O)[C@@H]1Cl	38	-7

**CC(=O)OC1CC(N)=N1**
C=C(N)/N=C/OC(C)=O	31	+1
CC(=O)OC1(N)CC=N1	35	+10
CC(=O)/N=C(\N)CC=O	46	-14
CC(=O)OC1CC(=N)N1	59	-3
CC(=O)OC(C)N=C=N	90	-6

**CC(=O)C(F)/C(F)=C\O**
CC(=O)/C=C(/F)C=O.F	36	0
C[C@]1(O)OC=C(F)[C@@H]1F	38	-4
CC(=O)[C@H](F)[C@@H](F)C=O	62	-9
CC=O.O=C/C(F)=C/F	63	+21

**C=NC(C)SN.CC(S)C(=O)O**
C=NC(C)SN.CC=S.O=CO	63	+27

**CC/N=C1/CNCC=C1C**
CCNC1=CNCC=C1C	63	-1
C=C.CC1=CCNCC1=N	67	+16